Computed reactions, easiest found (gas phase, electronic energies; reactants and products apart; closed-shell steps only; from a machine-learned potential)

{
  "reactant": "CC(CCl)C(C)(C)NO",
  "reactions_kj_mol": [
    {
      "product": "C=C(C)C(C)(C)NO.Cl",
      "barrier": 241,
      "reaction_energy": 68,
      "error": 3,
      "type": "loss of hydrogen chloride"
    },
    {
      "product": "C[C@H]1CC[C@]1(C)NO.Cl",
      "barrier": 361,
      "reaction_energy": 82,
      "error": 3,
      "type": "loss of hydrogen chloride"
    }
  ]
}
{
  "reactant": "N[C@H](S)C[C@H]1C2=C[C@@H]1CO2",
  "reactions_kj_mol": [
    {
      "product": "NC(S)C/C=C1\\C=CCO1",
      "barrier": 50,
      "reaction_energy": -434,
      "error": 9,
      "type": "ring opening"
    },
    {
      "product": "N[C@H](S)C[C@H]1C(=O)[C@@H]2C[C@@H]21",
      "barrier": 92,
      "reaction_energy": -393,
      "error": 9,
      "type": "[1,3] shift of a group"
    }
  ]
}
{
  "reactant": "CC(=N)CSN.ClCC1C[SiH2]1",
  "reactions_kj_mol": [
    {
      "product": "N=C(C[SiH2]CCCCl)CSN",
      "barrier": 247,
      "reaction_energy": -165,
      "error": 3
    }
  ]
}
{
  "reactant": "C#C/N=C(/Cl)OC(C)(Cl)CN",
  "reactions_kj_mol": [
    {
      "product": "CC(Cl)(C=C=NC(=O)Cl)CN",
      "barrier": 220,
      "reaction_energy": -137,
      "error": 9,
      "type": "[1,5] shift of a group"
    }
  ]
}
{
  "reactant": "C=C1COCCC1(CS)PC",
  "reactions_kj_mol": [
    {
      "product": "C=S.CPC1=C(C)COCC1",
      "barrier": 158,
      "reaction_energy": 94,
      "error": 3
    },
    {
      "product": "C=P.CC1=C(CS)CCOC1",
      "barrier": 212,
      "reaction_energy": 99,
      "error": 3
    },
    {
      "product": "CP[C@]12CCOC[C@@]1(C)SC2",
      "barrier": 225,
      "reaction_energy": -23,
      "error": 9
    },
    {
      "product": "CP1[C@]2(CS)CCOC[C@]12C",
      "barrier": 246,
      "reaction_energy": -7,
      "error": 9
    },
    {
      "product": "C=C(C)C(CS)(CC=O)PC",
      "barrier": 269,
      "reaction_energy": 4,
      "error": 3
    },
    {
      "product": "C=C1COCCC12CP2C.S",
      "barrier": 319,
      "reaction_energy": 57,
      "error": 9,
      "type": "loss of hydrogen sulfide"
    },
    {
      "product": "C=C1COCCC1PC.C=S",
      "barrier": 349,
      "reaction_energy": 110,
      "error": 3
    }
  ]
}
{
  "reactant": "FC1=C2SC2C1.NOC1CC=N1",
  "reactions_kj_mol": [
    {
      "product": "NOC1=N[C@H]([C@@]2(F)C[C@@H]3S[C@@H]32)C1",
      "barrier": 57,
      "reaction_energy": -377,
      "error": 4,
      "type": "addition"
    }
  ]
}